[4+2] cycloaddition, calculated reaction energy (electronic energies, gas phase; relative to separate molecules; machine-learned potential, ±0.8 kcal/mol)

(reaction energy; kcal/mol)
N=C1C=C[SiH2]1.S=C1C(Br)=NN2CN12 | BrC1=NN2CN2[C@]12SNC1=C[C@@H]2[SiH2]1 | +27.4
C=C(S)CCC.C=C1C=CC1=O | CCC[C@]1(S)CC2=C[C@@H](C1)C2=O | +7.0
C=C(N)C(=N)N.O=c1ncc(=S)oo1 | N=C(N)C1(N)CSC2=CN1C(=O)OO2 | +26.0
C=C(Cl)OC.C=NC#COC | COC1=C=NCC(Cl)(OC)C1 | -34.8
C#CC#CC.COC(S)C#N | COC(S)C1=NC(C)=C=C=C1 | -21.5
C=C=C/C=C/N.C=C=C1OS1 | C=C1C=C[C@H](N)[C@]2(OS2)C1=C | -86.2
C#CC1=[S+][BH2-]1.O=C=C=C=CCl | O=C=C1/C(=C/Cl)C=C=C2[BH2-][S+]21 | -46.0
COC(=N)Cl.NC#CN=S | COC1(Cl)NSN=C=C1N | -21.9
N=C(Cl)C#CBr.c1ccoc1 | Cl[C@]1(C#CBr)N[C@H]2C=C[C@@H]1O2 | +1.2
C=C=C/C=C/N.C=C=C1OS1 | C=C1C=C[C@H](N)C(=C)[C@]12OS2 | -83.1